Isomers by computed energy, kJ/mol (electronic energies, gas phase; best shapes found; machine-learned potential, ±3 kJ/mol)

| isomer | energy |
|---|---|
| CC1C=C(O)C(C)(C)N1 | 0 |
| C/C=C1/NC(C)(C)C1O | 75 |
| CC#CC(O)C(C)(C)N | 98 |